Computed reactions, easiest found (gas phase, no zero-point energy; relative to separate molecules; closed-shell steps only)

reaction, reaction energy, barrier (kcal/mol)
CO[C@@H]1N[C@@H]1C.C[C@@H]1[C@H]2COP12 -> CO[C@@H]1NP2OC[C@@H]2[C@@H](C)[C@@H]1C | -64.0 ± 0.8 | 78.5 ± 2.2
C=C[C@@H]1S[C@@]1(C)C#CCOC -> C=C/C(S)=C(\C)C#CCOC | -4.0 ± 0.8 | 51.0 ± 2.1
C=C[C@@H]1S[C@@]1(C)C#CCOC -> C=CC(S)C(=C)C#CCOC | +4.9 ± 0.8 | 55.5 ± 2.1
C=C[C@@H]1S[C@@]1(C)C#CCOC -> C=C(C#CCOC)S/C=C/C | +2.4 ± 0.8 | 57.0 ± 0.8
C=C[C@@H]1S[C@@]1(C)C#CCOC -> C=CC(C)C(=S)C#CCOC | -0.2 ± 0.8 | 60.5 ± 2.1